Calculated reactions, lowest barriers found (electronic energies, gas phase; reactants and products apart; closed-shell steps only)

**CCC(/C=C/O)CO**
* C=O.CC/C=C/CO, activation energy 50.2 ± 0.3 kcal/mol, reaction energy 22.2 ± 0.3 kcal/mol  (loss of formaldehyde)
* CCC(CO)CC=O, activation energy 61.4 ± 0.3 kcal/mol, reaction energy -8.9 ± 0.3 kcal/mol  ([1,3] hydrogen shift)
* CC[C@@H]1CO[C@@H](O)C1, activation energy 64.4 ± 0.3 kcal/mol, reaction energy -16.7 ± 0.3 kcal/mol
* C=C.OC/C=C/CO, activation energy 65.2 ± 0.3 kcal/mol, reaction energy 30.3 ± 0.3 kcal/mol  (loss of ethylene)
* C=C.OC/C=C\CO, activation energy 66.2 ± 0.4 kcal/mol, reaction energy 31.0 ± 0.3 kcal/mol  (loss of ethylene)
* C=C(/C=C/O)CC.O, activation energy 72.2 ± 0.3 kcal/mol, reaction energy 6.2 ± 0.3 kcal/mol  (loss of water)
* CC[C@@H]1CO[C@H]1CO, activation energy 76.5 ± 0.3 kcal/mol, reaction energy 7.9 ± 0.3 kcal/mol
* C=O.CCC/C=C/O, activation energy 91.7 ± 0.3 kcal/mol, reaction energy 19.1 ± 0.3 kcal/mol  (loss of formaldehyde)
* OC[C@@H]1CC[C@@H](O)C1, activation energy 107.6 ± 0.4 kcal/mol, reaction energy -14.4 ± 0.3 kcal/mol

**B[C@@H]1OC=C(CO)[C@H]1O**
* Bc1cc(CO)co1.O, activation energy 44.8 ± 0.6 kcal/mol, reaction energy -15.6 ± 0.6 kcal/mol  (loss of water)
* BCO/C=C(\C=O)CO, activation energy 56.2 ± 0.7 kcal/mol, reaction energy 5.4 ± 0.7 kcal/mol
* BC(C=O)O/C=C/CO, activation energy 70.4 ± 0.6 kcal/mol, reaction energy 11.4 ± 0.6 kcal/mol
* B[C@@H]1OC=C[C@H]1O.C=O, activation energy 77.5 ± 0.7 kcal/mol, reaction energy 22.3 ± 0.6 kcal/mol  (loss of formaldehyde)

**OC1CCC2=C1CCO2**
* O=C1CCC(O)C12CC2, activation energy 53.3 ± 2.0 kcal/mol, reaction energy -4.8 ± 0.4 kcal/mol  ([1,3] shift of a group)
* C1=C2CCOC2=CC1.O, activation energy 58.9 ± 0.4 kcal/mol, reaction energy 10.1 ± 0.4 kcal/mol  (loss of water)
* C1=CC2=C(C1)OCC2.O, activation energy 60.9 ± 0.4 kcal/mol, reaction energy 13.4 ± 0.4 kcal/mol  (loss of water)
* O=CCCC1=CCCO1, activation energy 68.6 ± 0.4 kcal/mol, reaction energy 1.5 ± 0.4 kcal/mol
* CCC1=C(C=O)CCO1, activation energy 84.3 ± 0.4 kcal/mol, reaction energy -6.9 ± 0.4 kcal/mol

**C=C(S)CC(C)(F)CS**
* C[C@@]1(F)CS[C@](C)(S)C1, activation energy 48.3 ± 2.1 kcal/mol, reaction energy -16.7 ± 0.6 kcal/mol
* CC(=S)CC(C)(F)CS, activation energy 56.4 ± 0.6 kcal/mol, reaction energy -3.5 ± 0.6 kcal/mol  ([1,3] hydrogen shift)
* C=C(S)C/C(C)=C\S.F, activation energy 59.9 ± 0.6 kcal/mol, reaction energy 15.5 ± 0.6 kcal/mol  (loss of hydrogen fluoride)
* C=C(S)/C=C(/C)CS.F, activation energy 61.2 ± 0.6 kcal/mol, reaction energy 15.7 ± 0.6 kcal/mol  (loss of hydrogen fluoride)
* C=C(S)CC(=C)CS.F, activation energy 61.3 ± 0.6 kcal/mol, reaction energy 18.6 ± 0.6 kcal/mol  (loss of hydrogen fluoride)
* C[C@@]1(F)CSC[C@@H](S)C1, activation energy 63.8 ± 0.6 kcal/mol, reaction energy -18.8 ± 0.6 kcal/mol
* C=C(C)S.C=C(F)CS, activation energy 66.7 ± 0.6 kcal/mol, reaction energy 28.1 ± 0.6 kcal/mol

**C=C1CNC12CON2**
* C=C1CN=C1CON, activation energy 37.9 ± 2.1 kcal/mol, reaction energy -8.3 ± 0.6 kcal/mol
* C=C1CNC1=N.C=O, activation energy 40.8 ± 2.1 kcal/mol, reaction energy -36.4 ± 0.6 kcal/mol  (retro-[2+2] cycloaddition)

**N[C@@H]1CO[C@H]2C[C@@H]12**
* CC1=CC(N)CO1, activation energy 64.7 ± 2.1 kcal/mol, reaction energy -19.7 ± 0.5 kcal/mol
* C=C1COCC1N, activation energy 65.3 ± 0.7 kcal/mol, reaction energy -9.8 ± 0.5 kcal/mol
* CC1C=C(N)CO1, activation energy 70.2 ± 0.5 kcal/mol, reaction energy -18.5 ± 0.5 kcal/mol
* [NH3+][C@@H]1CO[C@H]2C[C-]12, activation energy 72.0 ± 0.5 kcal/mol, reaction energy 71.2 ± 0.5 kcal/mol  ([1,3] hydrogen shift)
* N=CCOC1CC1, activation energy 99.6 ± 0.5 kcal/mol, reaction energy 10.0 ± 0.5 kcal/mol
* CO[C@H]1C[C@H]1C=N, activation energy 100.7 ± 0.5 kcal/mol, reaction energy 8.5 ± 0.5 kcal/mol
* N[C@H]1C[C@@H]2C[C@@H]2O1, activation energy 110.7 ± 0.6 kcal/mol, reaction energy -6.5 ± 0.5 kcal/mol

**CCC#CP.FC1SC1=C=S**
* CCC1=C(P)[C@@]2(S[C@H]2F)C1=S, activation energy 11.8 ± 0.8 kcal/mol, reaction energy -49.5 ± 0.8 kcal/mol  ([2+2] cycloaddition)
* CCC1=C(P)C(=S)[C@@]12S[C@H]2F, activation energy 12.8 ± 0.8 kcal/mol, reaction energy -51.4 ± 0.8 kcal/mol  ([2+2] cycloaddition)
* CC=C=C(P)S/C=C1\SC1F, activation energy 19.6 ± 0.8 kcal/mol, reaction energy -26.1 ± 0.8 kcal/mol  (addition)

**C=NCNOC.CCNPCBr**
* CCNP(CBr)N(C)CNOC, activation energy 37.2 ± 0.8 kcal/mol, reaction energy -32.4 ± 0.8 kcal/mol  (addition)
* CCN(CNCNOC)PCBr, activation energy 48.9 ± 0.8 kcal/mol, reaction energy -15.7 ± 0.8 kcal/mol  (addition)

**CC(=C=O)SCF**
* CC(=C\[O-])/[S+]=C\F, activation energy 52.9 ± 0.5 kcal/mol, reaction energy 33.5 ± 0.5 kcal/mol  ([1,4] hydrogen shift)
* CC#CO.FC=S, activation energy 63.8 ± 0.5 kcal/mol, reaction energy 48.0 ± 0.5 kcal/mol
* C=C(C=O)SCF, activation energy 69.5 ± 0.5 kcal/mol, reaction energy -0.5 ± 0.5 kcal/mol  ([1,3] hydrogen shift)

**NC1N=C1C(=O)/C(O)=N/O**
* N=CC(=N)C(=O)/C(O)=N/O, activation energy 20.2 ± 2.1 kcal/mol, reaction energy -25.0 ± 0.7 kcal/mol

**C#CON=C=N.N=C1CCN1S**
* C#CON=C=NC(=N)N(S)CC, activation energy 60.9 ± 0.9 kcal/mol, reaction energy -20.0 ± 0.8 kcal/mol

**F/C(Cl)=C(\S)Cl.O=COC(=O)F**
* O=CO[C@@](O)(F)[C@](F)(Cl)C(=S)Cl, activation energy 31.2 ± 0.9 kcal/mol, reaction energy -13.3 ± 0.8 kcal/mol  (addition)
* O=C(F)OCOC(F)(Cl)C(=S)Cl, activation energy 40.4 ± 0.9 kcal/mol, reaction energy -12.3 ± 0.9 kcal/mol  (addition)
* O=CO[C@@H](F)O[C@@](F)(Cl)C(=S)Cl, activation energy 46.0 ± 0.8 kcal/mol, reaction energy -9.0 ± 0.8 kcal/mol  (addition)
* O=CO[C@@H](F)O[C@](F)(Cl)C(=S)Cl, activation energy 47.2 ± 0.8 kcal/mol, reaction energy -6.6 ± 0.8 kcal/mol  (addition)